Calculated barriers (gas phase, electronic energies; closed-shell steps only)

Reactant: C/N=N\C1CCO1
Product: C=N/N=C/CCO
Barrier: 50.2 ± 0.5 kcal/mol

Reactant: C/N=N\C1CCO1
Product: C=N/N=C/OCC
Barrier: 60.3 ± 0.5 kcal/mol

* * *

Reactant: CC1(C(=O)Cl)SS1
Product: CC(=S=S)C(=O)Cl
Barrier: 31.5 ± 2.1 kcal/mol

Reactant: CC1(C(=O)Cl)SS1
Product: CC1(SCl)SC1=O
Barrier: 36.4 ± 0.5 kcal/mol

Reactant: CC1(C(=O)Cl)SS1
Product: CSC(=S)C(=O)Cl
Barrier: 70.9 ± 2.1 kcal/mol

* * *

Reactant: O=C(CCl)C(O)Cc1ccccc1
Product: C=C(O)C(=O)CCl.c1ccccc1
Barrier: 79.3 ± 2.2 kcal/mol

Reactant: O=C(CCl)C(O)Cc1ccccc1
Product: Cc1ccccc1.O=CC(=O)CCl
Barrier: 96.0 ± 0.9 kcal/mol

* * *

Reactant: N#CCCC(=O)CO
Product: N#CCCC1(O)CO1
Barrier: 58.5 ± 0.6 kcal/mol

Reactant: N#CCCC(=O)CO
Product: N#CCC/C(O)=C\O
Barrier: 71.9 ± 0.6 kcal/mol

Reactant: N#CCCC(=O)CO
Product: C=O.CCC#N.[C-]#[O+]
Barrier: 76.5 ± 0.6 kcal/mol

Reactant: N#CCCC(=O)CO
Product: N=C1CC/C(=C/O)O1
Barrier: 76.8 ± 0.6 kcal/mol

Reactant: N#CCCC(=O)CO
Product: N#C[C@@H]1C[C@@]1(O)CO
Barrier: 79.7 ± 2.1 kcal/mol

Reactant: N#CCCC(=O)CO
Product: OCC1(O)CC=C=N1
Barrier: 88.9 ± 0.6 kcal/mol

Reactant: N#CCCC(=O)CO
Product: N=C1CC1C(=O)CO
Barrier: 96.0 ± 0.6 kcal/mol

* * *

Reactant: CO/C(=C\Cl)CCCl
Product: CC(Cl)C(=O)CCCl
Barrier: 60.5 ± 2.1 kcal/mol

Reactant: CO/C(=C\Cl)CCCl
Product: C=[O+][C-](CCl)CCCl
Barrier: 60.8 ± 0.6 kcal/mol

Reactant: CO/C(=C\Cl)CCCl
Product: C=C/C(=C/Cl)OC.Cl
Barrier: 62.8 ± 0.6 kcal/mol

Reactant: CO/C(=C\Cl)CCCl
Product: CC/C(=C/Cl)OCCl
Barrier: 78.1 ± 0.6 kcal/mol

Reactant: CO/C(=C\Cl)CCCl
Product: COC1(C(Cl)Cl)CC1
Barrier: 78.6 ± 2.1 kcal/mol

* * *

Reactant: COCC(=O)C(O)CC#N
Product: COC[C@@]1(O)O[C@@H]1CC#N
Barrier: 57.6 ± 0.7 kcal/mol

Reactant: COCC(=O)C(O)CC#N
Product: C=C(O)C(O)CC#N.C=O
Barrier: 60.9 ± 0.7 kcal/mol

Reactant: COCC(=O)C(O)CC#N
Product: COCC(=O)/C=C/C#N.O
Barrier: 64.9 ± 0.7 kcal/mol

Reactant: COCC(=O)C(O)CC#N
Product: CO/C=C(/O)C(O)CC#N
Barrier: 71.7 ± 0.7 kcal/mol

Reactant: COCC(=O)C(O)CC#N
Product: COC/C(O)=C(\O)CC#N
Barrier: 76.3 ± 0.7 kcal/mol

Reactant: COCC(=O)C(O)CC#N
Product: COCC=O.N#CCC=O
Barrier: 92.6 ± 0.7 kcal/mol

Reactant: COCC(=O)C(O)CC#N
Product: CC#N.COCC(=O)C=O
Barrier: 98.8 ± 0.7 kcal/mol